Lowest calculated barriers found (gas phase, no zero-point energy; products apart; ±0.014 eV)

From OCC12CC=C1CC2
→ C=CC1=C(CO)CC1: barrier 1.14 eV; ΔE -1.38 eV  (ring opening)
→ C1CC2=C1CC2.C=O: barrier 2.20 eV; ΔE 1.32 eV  (loss of formaldehyde)
→ O/C=C1/CC=CCC1: barrier 3.13 eV; ΔE -2.50 eV